Computed reactions, easiest found (electronic energies, gas phase; relative to separate molecules; products apart, ions in contact; closed-shell steps only; machine-learned potential)

reaction, barrier, reaction energy (kJ/mol)
NOC/C(N)=C\N=O -> NOCC(N)=C=NO | 216 ± 2 | 52 ± 2
NOC/C(N)=C\N=O -> N.N/C(C=O)=C/N=O | 239 ± 9 | -143 ± 2
NOC/C(N)=C\N=O -> C=C(N)CN=O.N=O | 246 ± 2 | 138 ± 2
NOC/C(N)=C\N=O -> N=C(/C=N/O)CON | 278 ± 2 | -43 ± 2
N=Cc1cccs1.O=[O+][O-] -> N=C[C@]12OOO[C@H]1C=CS2 | 40 ± 3 | -144 ± 3
N=Cc1cccs1.O=[O+][O-] -> N=C(OOO)c1cccs1 | 102 ± 9 | -228 ± 3
BO.N=C[N+](=O)[O-] -> O=[N+]([O-])CNBO | 90 ± 2 | -250 ± 2
BO.N=C[N+](=O)[O-] -> BNC(O)[N+](=O)[O-] | 121 ± 2 | -74 ± 2
BO.N=C[N+](=O)[O-] -> N=CN(O)OBO | 171 ± 2 | -197 ± 2
BO.N=C[N+](=O)[O-] -> BOC(N)[N+](=O)[O-] | 197 ± 2 | -66 ± 2
BO.N=C[N+](=O)[O-] -> B[O-].N=C[N+](=O)O | 224 ± 9 | 219 ± 9